[1,3] hydrogen shift, calculated barrier and reaction energy (gas phase, no zero-point energy; closed-shell steps only)

(barrier, reaction energy; kcal/mol)
CO/C(O)=C\CC#N | COC(=O)CCC#N | 45 ± 1 | -28 ± 1
CC(=O)N[C@H]1CC[C@@H](C(N)=O)C1=O | CC(=O)N[C@H]1CC[C@@H](C(=N)O)C1=O | 51 ± 1 | 16 ± 1
S=CC1CO1 | S/C=C1\CO1 | 64 ± 1 | 9 ± 1
CC#C[C@H]1CC[C@H](S(C)(=O)=O)C1=O | C=S(=O)(O)C1CCC(C#CC)C1=O | 67 ± 1 | 48 ± 1
C=CC(=N)C(N)CCC | C=C/C(N)=C(\N)CCC | 67 ± 1 | -1 ± 1
S=CC1CC1 | SC=C1CC1 | 67 ± 1 | 14 ± 1
O=CC=S | OC=C=S | 71 ± 2 | 16 ± 1
O=C1[C@H](F)CC[C@H]1C(F)(F)F | OC1=C(C(F)(F)F)CCC1F | 75 ± 1 | 4 ± 1
COC(=O)C1CCCC1=O | COC(=O)C1CCC=C1O | 77 ± 1 | 9 ± 1
CC(=O)[C@H]1CC[C@@H]([C@H]2CO2)C1=O | CC(=O)[C@H]1CCC([C@H]2CO2)=C1O | 79 ± 1 | 6 ± 1
O=C1[C@H](Cl)CC[C@H]1C(F)(F)F | OC1=C(Cl)CCC1C(F)(F)F | 79 ± 1 | 5 ± 1
O=C1[C@H](CO)CC[C@H]1OC(F)(F)F | OCC1CCC(OC(F)(F)F)=C1O | 80 ± 1 | 8 ± 1
CC(=O)[SH+]CC1CC1 | C=C(O)[SH+]CC1CC1 | 80 ± 1 | 12 ± 1
O=C1[C@@H](CF)CC[C@H]1CO | OCC1CCC(CF)=C1O | 82 ± 1 | 9 ± 1
N#CC[C@H]1CC[C@@H](Cl)C1=O | N#CCC1CCC(Cl)=C1O | 84 ± 1 | 6 ± 1